Isomers, calculated energies in kcal/mol (gas phase, electronic energies; best shapes found; ±0.8 kcal/mol)

COC(=O)CC(=O)S(C)(=O)=O < CO/C(O)=C/C(=O)S(C)(=O)=O < COC(=O)/C=C(/O)S(C)(=O)=O < C=S(=O)(O)C(=O)CC(=O)OC < C=S1(=O)OC(O)(OC)CC1=O < C=S1(=O)OC1(O)CC(=O)OC
0.0, 5.6, 5.7, 44.1, 55.2, 61.5